Calculated reactions, lowest barriers found (gas phase, no zero-point energy; products apart, ions in contact; closed-shell steps only)

Reactant: CCC(C)(C)C(C)(O)C=C=N
Product: C#CN.CCC(C)(C)C(C)=O
Barrier: 180 ± 3 kJ/mol
Reaction energy: +92 ± 3 kJ/mol

Reactant: CCC(C)(C)C(C)(O)C=C=N
Product: C=C(C=C=N)C(C)(C)CC.O
Barrier: 270 ± 3 kJ/mol
Reaction energy: +46 ± 3 kJ/mol

Reactant: CCC(C)(C)C(C)(O)C=C=N
Product: CCC(C)(C)C(C)(O)CC#N
Barrier: 280 ± 3 kJ/mol
Reaction energy: -110 ± 3 kJ/mol

Reactant: CP(C)COC(=O)OCCl
Product: C=O.CP(C)COC(=O)Cl
Barrier: 242 ± 3 kJ/mol
Reaction energy: +100 ± 3 kJ/mol

Reactant: CP(C)COC(=O)OCCl
Product: CP1COC(O)(OCCl)C1
Barrier: 333 ± 3 kJ/mol
Reaction energy: +39 ± 3 kJ/mol

Reactant: CP(C)COC(=O)OCCl
Product: CP(CO)CC(=O)OCCl
Barrier: 381 ± 3 kJ/mol
Reaction energy: +26 ± 3 kJ/mol

Reactant: O=C=C1SC1F
Product: O=C1S/C1=C/F
Barrier: 87 ± 9 kJ/mol
Reaction energy: -23 ± 2 kJ/mol

Reactant: O=C=C1SC1F
Product: O=C=C=C(F)S
Barrier: 208 ± 9 kJ/mol
Reaction energy: -30 ± 2 kJ/mol

Reactant: O=C=C1SC1F
Product: O=C(F)C1=CS1
Barrier: 211 ± 2 kJ/mol
Reaction energy: +7 ± 2 kJ/mol

Reactant: O=C=C1SC1F
Product: O=C=C=CSF
Barrier: 314 ± 9 kJ/mol
Reaction energy: +31 ± 2 kJ/mol

Reactant: COC(=O)OCO
Product: C=O.COC(=O)O
Barrier: 100 ± 1 kJ/mol
Reaction energy: +70 ± 1 kJ/mol

Reactant: COC(=O)OCO
Product: COC(=O)OC=O.[H][H]
Barrier: 392 ± 1 kJ/mol
Reaction energy: +109 ± 1 kJ/mol

Reactant: CN(N)C(=S)PO
Product: CN(N)/C(S)=P\O
Barrier: 164 ± 2 kJ/mol
Reaction energy: +67 ± 2 kJ/mol

Reactant: CN(N)C(=S)PO
Product: C[NH+](N)/C([S-])=P/O
Barrier: 232 ± 2 kJ/mol
Reaction energy: +83 ± 2 kJ/mol

Reactant: CN(N)C(=S)PO
Product: CN(N)C1SP1O
Barrier: 241 ± 2 kJ/mol
Reaction energy: -33 ± 2 kJ/mol

Reactant: CN(N)C(=S)PO
Product: CN(N)C#[S+].O[PH-]
Barrier: 278 ± 9 kJ/mol
Reaction energy: +273 ± 9 kJ/mol

Reactant: CN(N)C(=S)PO
Product: C=NC(=S)PO.N
Barrier: 292 ± 2 kJ/mol
Reaction energy: +34 ± 2 kJ/mol

Reactant: CN(N)C(=S)PO
Product: C[N+](=N)C([S-])PO
Barrier: 352 ± 9 kJ/mol
Reaction energy: +122 ± 2 kJ/mol

Reactant: O=C(OCc1ccccc1)OC[N+](=O)[O-]
Product: C=O.O=NOC(=O)OCc1ccccc1
Barrier: 224 ± 4 kJ/mol
Reaction energy: +85 ± 4 kJ/mol

Reactant: O=C(OCc1ccccc1)OC[N+](=O)[O-]
Product: [O-][N+]1=COC(O)(OCc2ccccc2)O1
Barrier: 237 ± 4 kJ/mol
Reaction energy: +124 ± 4 kJ/mol

Reactant: O=C(OCc1ccccc1)OC[N+](=O)[O-]
Product: O=NOCOC(=O)OCc1ccccc1
Barrier: 255 ± 4 kJ/mol
Reaction energy: -8 ± 4 kJ/mol

Reactant: O=C(OCc1ccccc1)OC[N+](=O)[O-]
Product: O=C(O/C=[N+](\[O-])O)OCc1ccccc1
Barrier: 282 ± 4 kJ/mol
Reaction energy: +80 ± 4 kJ/mol